[3,3] sigmatropic shift: 6 computed examples (electronic energies, gas phase; from a machine-learned potential)

reaction energy, barrier in kcal/mol
- N=C1C(=O)C1N=S → O=C=C1C=NSN1: -57.5 ± 2.1, 3.5 ± 2.1
- C=CSN(C=C)C(=C)O → C=C/N=C(/O)CCC=S: -25.3 ± 0.6, 20.0 ± 0.7
- C=C1CC1C(C)=C=O → C=C1C=C(C)C(=O)C1: -52.1 ± 0.3, 28.8 ± 0.3
- C=N[C@@H](C=O)[C@](N)(CC)N=C → C=N/C=C\OC/N=C(/N)CC: 2.0 ± 0.8, 35.1 ± 0.8
- CC1=CS[C@@H]2N=CC[C@@H]2O1 → C[C@@]1(C=S)O[C@@H]2C=N[C@H]1C2: 14.9 ± 0.7, 41.8 ± 0.8
- C=CN(C)OC=O → C/N=C/COC=O: -36.8 ± 0.5, 42.1 ± 2.1